Calculated barriers (gas phase, no zero-point energy; relative to separate molecules; machine-learned potential)

**C#[N+][O-].O=C/C=C/C1CO1**
→ O=C[C@@H]1C=NO[C@H]1[C@@H]1CO1: activation energy 0.50 ± 0.03 eV  ([3+2] cycloaddition)
→ C=[N+]([O-])[C@@H](C=C=O)[C@H]1CO1: activation energy 1.91 ± 0.03 eV  (addition)
→ [C-]#[N+]OCO/C=C\C=C/O: activation energy 2.02 ± 0.03 eV
→ C#[N+]OC(/C=C/C=O)C[O-]: activation energy 2.55 ± 0.09 eV
**C#[N+][O-].CC(=O)/C=C\C=O**
→ CC(=O)/C=C\C1OC=NO1: activation energy 0.61 ± 0.03 eV  ([3+2] cycloaddition)
→ C[C@@]12C=C[C@@H](OC=NO1)O2: activation energy 0.82 ± 0.03 eV
→ CC(=O)C(C#[N+][O-])/C=C\O: activation energy 1.16 ± 0.03 eV  (addition)